Isomers, calculated energies in kcal/mol (gas phase, no zero-point energy; best shapes found)

isomer,energy
BOCCS,0.0
[BH3-]/[O+]=C/CS,40.1 ± 0.3
[BH3-][OH+]/C=C/S,53.2 ± 0.3
[BH3-][O+]1CC1S,61.7 ± 0.4

isomer,energy
BSC(C)CC#C,0.0
BSCCCC#C,0.9 ± 0.5
[BH3-][S+]1CC1CC#C,33.3 ± 0.5

isomer,energy
CO/C=C\SC1(O)CC=NO1,0.0
CO/C=C\SC(=O)CCN=O,10.4 ± 0.8
CO/C=C\S/C([O-])=C/C[NH+]=O,39.5 ± 0.8

isomer,energy
O=CC1CSCN1,0.0
C1N[C@H]2CO[C@H]2S1,13.9 ± 0.5
C1=NCSCOC1,19.1 ± 0.5
C=NC(C=S)CO,24.1 ± 0.5
C=N[C@H]1CO[C@H]1S,32.9 ± 0.5

isomer,energy
C=CBN1[C@H](C)CC[C@H]1C,0.0
C=CBNC(C)C/C=C\C,13.4 ± 0.7
C[C@@H]1CC[C@@H](C)N1B1CC1,13.9 ± 0.7
C=CBNC(C)CCC=C,14.6 ± 0.7

isomer,energy
CCN1CC1(C)C#N,0.0
C/C=N/CC(C)=C=N,10.2 ± 0.6
C[C@H]1C(=N)[C@]2(C)CN12,15.9 ± 0.6
C=CN1CC1(C)C=N,17.9 ± 0.6
C/C=N/CC1(C)C=N1,26.0 ± 0.6